Calculated relative energies of isomers, kcal/mol (gas phase, no zero-point energy; best shapes found; machine-learned potential)

isomer,energy
CCSC1C[B-](OC)=CC=[S+]1,0
CCSC1SC=CCB1OC,3 ± 1
CCSC1[S+]=CC=[B-]1COC,39 ± 1

---

isomer,energy
C=C=C(C)C(=O)SC,0
C=C=C(C)C(=S)OC,14 ± 1
C#C/C(C)=C(\S)OC,32 ± 1

---

isomer,energy
C/N=C(\C#N)CS,0
CN/C(C#N)=C/S,3 ± 1
CNC1(C#N)CS1,4 ± 1
C=NC(=C=N)CS,28 ± 1

---

isomer,energy
CCCN=C=O,0
CCC1NC1=O,34 ± 1
CCC1OC1=N,37 ± 1
CCC1N=C1O,43 ± 1

---

isomer,energy
C/N=C(\C)B(O)OB(O)O,0
C/N=C\CB(O)OB(O)O,5 ± 1
C/N=C(\CB(O)O)B(O)O,23 ± 1
C/N=C\C(B(O)O)B(O)O,30 ± 1

---

isomer,energy
CC(C)/C=N/CBr,0
CC(C)=CNCBr,1 ± 1
C=NC(Br)C(C)C,3 ± 1
CC(C)C/N=C/Br,3 ± 1

---

isomer,energy
NC(Cl)(N=O)C1=CN=CC1,0
C=CNC#CC(Cl)NN=O,43 ± 1
C=CNC#CC(N)(Cl)N=O,43 ± 1
C=CN=C=C1N(O)C1(N)Cl,52 ± 1

---

isomer,energy
CN/C(=C(/N)C=O)C(C)N,0
C/N=C(/C(N)=C\O)C(C)N,8 ± 1
CO/C=C(/N)C(=N)C(C)N,13 ± 1

---

isomer,energy
C#C[C@@H](C)[C@@H](C)Cl,0
C#CC(C)(Cl)CC,2 ± 1
C=C1C[C@H]1[C@@H](C)Cl,5 ± 1

---

isomer,energy
O=C=C1CC1Br,0
C=C(Br)C#CO,12 ± 1
O=CC1=C(Br)C1,16 ± 1
O[C]C1=C(Br)C1,64 ± 1
OC1=C([C]Br)C1,80 ± 1
C=C([C]O)[C]Br,92 ± 2